Calculated reaction energies (gas phase, no zero-point energy; relative to separate molecules; products apart, ions in contact)

CS.NCC=O
* CSC(O)CN, ΔE = -15.0 ± 0.4 kcal/mol
* CSC(=O)CN.[H][H], ΔE = -0.7 ± 0.4 kcal/mol
* CN.CSC=O, ΔE = -5.7 ± 0.4 kcal/mol
* COC(S)CN, ΔE = -6.6 ± 0.4 kcal/mol
* NCC(O)CS, ΔE = -17.6 ± 0.4 kcal/mol
* CN.O=CCS, ΔE = 2.1 ± 0.4 kcal/mol
* NCC(=O)CS.[H][H], ΔE = 6.8 ± 0.4 kcal/mol

CS.O=C[N+](=O)[O-]
* CSC=O.O=NO, ΔE = -19.1 ± 0.5 kcal/mol
* CSC(O)[N+](=O)[O-], ΔE = -19.3 ± 0.5 kcal/mol
* CSON(O)C=O, ΔE = 1.1 ± 0.5 kcal/mol
* CO[N+](=O)C=O.[SH-], ΔE = 43.5 ± 2.1 kcal/mol
* CO[N+]([O-])(S)C=O, ΔE = 24.6 ± 0.6 kcal/mol

CO.N#CC=O
* COC(O)C#N, ΔE = -17.4 ± 0.4 kcal/mol
* COC=O.[C-]#[NH+], ΔE = -3.7 ± 0.4 kcal/mol
* COC1=NC1O, ΔE = 12.6 ± 0.4 kcal/mol
* COC(=O)C#N.[H][H], ΔE = -5.1 ± 0.4 kcal/mol
* C/N=C(\O)C=O, ΔE = -27.8 ± 0.4 kcal/mol

CO.O=Cc1ccncc1
* COC(O)c1ccncc1, ΔE = -12.7 ± 0.7 kcal/mol
* COC1C=NC=C/C1=C/O, ΔE = 17.2 ± 0.7 kcal/mol
* COC=O.c1ccncc1, ΔE = -11.6 ± 0.7 kcal/mol
* COC1CN=CC=C1C=O, ΔE = 14.5 ± 0.7 kcal/mol